Computed reactions and barriers (gas phase, no zero-point energy; products apart; closed-shell steps only; machine-learned potential)

N#CC(S)C(N(N)[SH:2])=[C:1](Cl)Cl>>N#CC(S)/C(=[N+](\N)[S-:2])[CH:1](Cl)Cl
broken S2–H3; formed C1–H3
ΔE = -4.9 ± 0.8 kcal/mol   activation energy 30.1 ± 0.8 kcal/mol

N#CC(S)C(=C(Cl)Cl)N([NH2:1])[SH:2]>>N#CC(S)C(=C(Cl)Cl)N([NH3+:1])[S-:2]
broken S2–H3; formed N1–H3
ΔE = +23.9 ± 0.8 kcal/mol   activation energy 34.6 ± 0.8 kcal/mol

N#CC(C(N(N)[SH:3])=[C:2](Cl)Cl)[SH:1]>>N#CC(/C(=[N+](/N)[S-:3])[CH:2](Cl)Cl)[SH:1]
broken S1–H4, S3–H5; formed S1–H5, C2–H4
ΔE = -5.3 ± 0.8 kcal/mol   activation energy 45.1 ± 0.8 kcal/mol

N#CC([SH:1])[C:2](N(N)S)=[C:3](Cl)Cl>>N#C[C@@H]1[S:1][C@:2]1(N(N)S)[CH:3](Cl)Cl
broken S1–H4; formed S1–C2, C3–H4
ΔE = -3.8 ± 0.8 kcal/mol   activation energy 46.5 ± 0.8 kcal/mol

SC(C(=C(Cl)Cl)N(S)[NH2:3])[C:2]#[N:1]>>SC1C(=C(Cl)Cl)N(S)[NH:3][C:2]1=[NH:1]
broken N3–H4; formed N1–H4, C2–N3
ΔE = -6.4 ± 0.8 kcal/mol   activation energy 64.3 ± 0.8 kcal/mol

---

C[C@H]1CC[C@@H:1](C)[C@:2](C)([F:3])C1=O>>CC1CC[C:1](C)=[C:2](C)C1=O.[FH:3]
broken C1–H4, C2–F3; formed F3–H4
ΔE = +7.9 ± 0.8 kcal/mol   activation energy 59.9 ± 0.8 kcal/mol

C[C@H]1C[CH2:1][C@@H:2](C)[C@:3](C)(F)C1=[O:4]>>CC(C/[CH:1]=[CH:2]/C)/C(=[C:3](/C)F)[OH:4]
broken C1–H5, C2–C3; formed O4–H5
ΔE = +35.8 ± 0.8 kcal/mol   activation energy 74.7 ± 0.8 kcal/mol

---

ClC1=[CH:1]OC[CH:2](Cl)[O:3]1>>ClC([C@@H:1]1OC[C@@H:2]1Cl)=[O:3]
broken C2–O3; formed C1–C2
ΔE = -3.5 ± 0.6 kcal/mol   activation energy 51.7 ± 2.1 kcal/mol

ClC1=CO[CH2:1][CH:2]([Cl:3])O1>>ClC1=CO[CH:1]=[CH:2]O1.[ClH:3]
broken C1–H4, C2–Cl3; formed Cl3–H4
ΔE = +21.2 ± 0.6 kcal/mol   activation energy 57.3 ± 0.6 kcal/mol

Cl[C:1]1=COC[CH:2](Cl)[O:3]1>>Cl/[CH:1]=C/OC[C:2](Cl)=[O:3]
broken C1–O3, C2–H4; formed C1–H4
ΔE = -4.0 ± 0.6 kcal/mol   activation energy 101.1 ± 0.6 kcal/mol

---

NC[C:1]1(O)C=C[O:2][N:3]=[CH:4]1>>NC/[C:1](O)=C\C=[O:2].[N:3]#[CH:4]
broken C1–C4, O2–N3
ΔE = -22.8 ± 0.7 kcal/mol   activation energy 23.7 ± 0.7 kcal/mol

O[C:3]1([CH2:2][NH2:1])C=CO[N:4]=C1>>O[C:3]1=C[NH:4]OC=C1.[NH:1]=[CH2:2]
broken N1–H5, C2–C3; formed N4–H5
ΔE = +40.3 ± 0.6 kcal/mol   activation energy 60.4 ± 0.7 kcal/mol

N[CH2:1][C:2]1([OH:3])C=CON=C1>>N/[CH:1]=[C:2]1\C=CON=C1.[OH2:3]
broken C1–H4, C2–O3; formed O3–H4
ΔE = +2.6 ± 0.6 kcal/mol   activation energy 60.9 ± 0.7 kcal/mol

O[C:3]1([CH2:2][NH2:1])C=NO[CH:4]=C1>>O[C:3]1=C[CH2:4]ON=C1.[NH:1]=[CH2:2]
broken N1–H5, C2–C3; formed C4–H5
ΔE = +27.8 ± 0.6 kcal/mol   activation energy 62.5 ± 0.6 kcal/mol

NCC1([OH:1])C=CO[N:2]=[CH:3]1>>NC[C@@]12C=CO[NH:2][C@@H:3]1[O:1]2
broken O1–H4; formed O1–C3, N2–H4
ΔE = +23.5 ± 0.6 kcal/mol   activation energy 77.6 ± 0.6 kcal/mol

---

CC1=NO[CH:1](N)[O:2]1>>C/C(=N/O[CH:1]=[NH2+])[O-:2]
broken C1–O2
ΔE = +19.5 ± 0.5 kcal/mol   activation energy 21.3 ± 0.5 kcal/mol

N[CH:5]1[O:4][N:3]=[C:2]([CH3:1])[O:6]1>>N[CH:5]=[O:4].[CH3:1][N:3]=[C:2]=[O:6]
broken C1–C2, N3–O4, C5–O6; formed C1–N3
ΔE = -31.1 ± 0.5 kcal/mol   activation energy 32.9 ± 0.5 kcal/mol

CC1=N[O:1][CH:2]([NH2:3])O1>>C/C(=N/[OH:1])O[CH:2]=[NH:3]
broken O1–C2, N3–H4; formed O1–H4
ΔE = +14.9 ± 0.5 kcal/mol   activation energy 58.6 ± 0.5 kcal/mol

C[C:1]1=N[O:2][CH:3]([NH2:4])O1>>C[CH:1](N=[O:2])O[CH:3]=[NH:4]
broken O2–C3, N4–H5; formed C1–H5
ΔE = +29.5 ± 0.5 kcal/mol   activation energy 62.7 ± 0.5 kcal/mol

C[C:1]1=NO[CH:2](N)[O:3]1>>C/[CH:1]=N/O[C:2](N)=[O:3]
broken C1–O3, C2–H4; formed C1–H4
ΔE = -9.4 ± 0.5 kcal/mol   activation energy 71.3 ± 0.5 kcal/mol

---

C/[N:1]=C/[C:2](C)(C)[CH:3](C)[NH2:4]>>C[CH:3]=[NH:4].C[NH:1]C=[C:2](C)C
broken C2–C3, N4–H5; formed N1–H5
ΔE = +23.6 ± 0.6 kcal/mol   activation energy 43.0 ± 0.6 kcal/mol

C/N=C/C(C)(C)[CH:1]([CH3:2])[NH2:3]>>C/N=C/C(C)(C)[CH:1]=[CH2:2].[NH3:3]
broken C1–N3, C2–H4; formed N3–H4
ΔE = +17.5 ± 0.6 kcal/mol   activation energy 74.7 ± 0.6 kcal/mol

C/N=C/C(C)(C)[CH:1]([CH3:2])[NH2:3]>>C/N=C/C(C)(C)[CH:1]=[NH:3].[CH4:2]
broken C1–C2, N3–H4; formed C2–H4
ΔE = +16.3 ± 0.6 kcal/mol   activation energy 86.8 ± 2.1 kcal/mol

C/N=C/[C:1](C)(C)[CH:2](C)[NH2:3]>>C/N=C/[CH:1](C)C.C[CH:2]=[NH:3]
broken C1–C2, N3–H4; formed C1–H4
ΔE = +19.5 ± 0.6 kcal/mol   activation energy 96.2 ± 0.6 kcal/mol

---

O=[N+]1C(=S)[CH:2](CF)[c:1]2snc([O-])c21>>O=[N+]1C2=C([O-])N=[S+][CH:1]2[C:2](CF)=C1[S-]
broken C2–H3; formed C1–H3
ΔE = +27.4 ± 2.2 kcal/mol   activation energy 52.9 ± 2.3 kcal/mol

---

COC[SiH2:1][CH2:2][CH2:3][OH:4]>>COC[SiH2:1][OH:4].[CH2:2]=[CH2:3]
broken Si1–C2, C3–O4; formed Si1–O4
ΔE = -9.5 ± 0.5 kcal/mol   activation energy 37.5 ± 0.5 kcal/mol

COC[SiH2][CH2:1][CH2:2][OH:3]>>COC[SiH2][CH:1]=[CH2:2].[OH2:3]
broken C1–H4, C2–O3; formed O3–H4
ΔE = +12.4 ± 0.5 kcal/mol   activation energy 67.2 ± 0.5 kcal/mol

C[O:1][CH2:2][SiH2:3][CH2:4]CO>>C[O:1][SiH2:3][CH2:2][CH2:4]CO
broken O1–C2, Si3–C4; formed O1–Si3, C2–C4
ΔE = -35.3 ± 0.5 kcal/mol   activation energy 69.3 ± 0.6 kcal/mol

C[O:1][CH2:2][SiH2:3]CCO>>C[OH:1].OCC[SiH:3]=[CH2:2]
broken O1–C2, Si3–H4; formed O1–H4
ΔE = +30.3 ± 0.5 kcal/mol   activation energy 71.4 ± 0.5 kcal/mol

COC[SiH2][CH2:1][CH2:2][OH:3]>>COC[SiH2][CH3:1].[CH2:2]=[O:3]
broken C1–C2, O3–H4; formed C1–H4
ΔE = +16.0 ± 0.5 kcal/mol   activation energy 88.2 ± 0.5 kcal/mol